Isomers by computed energy, eV (gas phase, electronic energies; best shapes found; from a machine-learned potential, ±0.04 eV)

CPc1ccc(C(F)(F)F)cc1  0.00
C/P=C1/C=CC(C(F)(F)F)=CC1  1.10
FC(F)(F)[C@@H]1C=C[C@]2(C=C1)CP2  1.28
CPC1=C=CC(C(F)(F)F)=CC1  3.15